Calculated reaction path (gas phase, electronic energies; ±0.03 eV)

CCC1CC=C(C)CC1(F)F → CCC1CC=C(C)C=C1F.F (loss of hydrogen fluoride)

25
reactant, positions in Å
C 0.210 2.403 1.887
C 0.496 0.975 1.443
C -0.768 0.229 1.007
C -1.322 0.728 -0.330
C -0.535 0.221 -1.504
C 0.285 -0.833 -1.461
C 1.044 -1.318 -2.656
C 0.507 -1.604 -0.189
C -0.505 -1.254 0.872
F -0.106 -1.778 2.072
F -1.690 -1.881 0.581
H 1.115 2.875 2.265
H -0.533 2.418 2.685
H -0.164 3.017 1.070
H 0.956 0.430 2.268
H 1.215 0.981 0.621
H -1.527 0.337 1.785
H -1.332 1.818 -0.337
H -2.364 0.415 -0.433
H -0.667 0.739 -2.447
H 0.760 -2.342 -2.904
H 2.118 -1.326 -2.458
H 0.858 -0.688 -3.524
H 0.446 -2.678 -0.372
H 1.505 -1.404 0.206

25
transition state, 2.75 eV above the reactant
C -0.036 2.554 1.758
C 0.454 1.148 1.440
C -0.696 0.212 1.008
C -1.291 0.575 -0.354
C -0.355 0.236 -1.483
C 0.452 -0.830 -1.429
C 1.351 -1.247 -2.548
C 0.440 -1.706 -0.227
C -0.108 -1.148 0.946
F 0.200 -1.691 2.093
F -1.771 -2.192 0.606
H 0.787 3.169 2.118
H -0.803 2.530 2.534
H -0.456 3.044 0.883
H 0.937 0.729 2.324
H 1.203 1.179 0.647
H -1.468 0.214 1.777
H -1.531 1.638 -0.363
H -2.228 0.030 -0.473
H -0.374 0.846 -2.376
H 1.095 -2.250 -2.893
H 2.393 -1.276 -2.223
H 1.270 -0.562 -3.389
H -0.695 -2.305 -0.148
H 1.238 -2.422 -0.082

25
product, 0.74 eV relative to the reactant
C -0.017 2.657 1.838
C 0.555 1.289 1.499
C -0.518 0.274 1.071
C -1.171 0.598 -0.278
C -0.310 0.210 -1.449
C 0.508 -0.851 -1.389
C 1.328 -1.331 -2.546
C 0.606 -1.608 -0.132
C 0.110 -1.077 0.990
F 0.254 -1.707 2.166
F -2.297 -2.677 -0.419
H 0.763 3.323 2.201
H -0.776 2.577 2.616
H -0.475 3.132 0.972
H 1.073 0.888 2.372
H 1.295 1.370 0.700
H -1.290 0.244 1.842
H -1.419 1.658 -0.318
H -2.121 0.057 -0.354
H -0.406 0.762 -2.374
H 1.047 -2.349 -2.821
H 2.389 -1.346 -2.292
H 1.189 -0.691 -3.415
H -1.442 -2.373 -0.233
H 1.131 -2.552 -0.098

Bond lengths, start to saddle to product (Å; atoms in order): C8-H24 1.09, 1.29, 2.19; C9-F11 1.37, 1.99, 3.22; F11-H24 2.47, 1.32, 0.93


CSCC(=S)OCB(O)O → C=C(S)OCB(O)O.C=S

19
reactant, positions in Å
C 1.325 0.780 -1.273
C -0.130 0.526 -1.013
S -1.186 0.017 -2.146
O -0.409 0.747 0.268
C -1.739 0.481 0.758
S 2.344 -0.588 -0.662
C 1.988 -1.830 -1.917
B -1.684 0.567 2.336
O -0.511 0.690 3.009
O -2.857 0.492 3.013
H 1.649 1.658 -0.718
H 1.498 0.926 -2.335
H -2.433 1.195 0.314
H -2.053 -0.508 0.420
H 0.927 -2.064 -1.951
H 2.328 -1.494 -2.894
H 2.545 -2.718 -1.628
H 0.238 0.719 2.408
H -2.728 0.529 3.963

19
transition state, 2.19 eV above the reactant
C 1.326 1.298 -1.276
C 0.106 0.769 -0.946
S -0.720 -0.203 -2.098
O -0.282 0.856 0.344
C -1.552 0.317 0.748
S 2.602 -0.717 -1.039
C 1.807 -1.892 -1.883
B -1.603 0.373 2.327
O -0.500 0.653 3.064
O -2.788 0.107 2.933
H 1.885 1.851 -0.535
H 1.570 1.433 -2.315
H -2.358 0.892 0.287
H -1.653 -0.712 0.396
H 0.410 -1.118 -2.158
H 2.028 -2.062 -2.932
H 1.297 -2.686 -1.349
H 0.256 0.824 2.497
H -2.719 0.139 3.889

19
product, 1.79 eV relative to the reactant
C 0.736 1.795 -1.465
C 0.000 0.756 -1.071
S -0.686 -0.380 -2.241
O -0.218 0.517 0.250
C -1.590 0.447 0.683
S 3.171 -0.621 -0.859
C 2.555 -1.909 -1.603
B -1.568 0.162 2.238
O -0.397 0.007 2.903
O -2.753 0.070 2.894
H 1.063 2.526 -0.740
H 1.020 1.906 -2.499
H -2.092 1.391 0.453
H -2.120 -0.339 0.140
H -0.393 -1.479 -1.532
H 2.633 -2.042 -2.677
H 2.033 -2.688 -1.056
H 0.349 0.102 2.304
H -2.632 -0.099 3.831

Changing bonds at start, saddle and product (Å; atoms numbered as listed): C1-S6 1.81, 2.40, 3.48; C7-H15 1.09, 1.62, 2.98; S3-H15 2.97, 1.46, 1.34


ClC1C[OH+]1 → OC[CH+]Cl (ring opening)

8
reactant, positions in Å
C 0.120 -0.175 -0.730
O -0.008 1.130 0.027
C 0.149 -0.262 0.721
Cl -1.202 -0.772 1.594
H -0.787 -0.451 -1.250
H 1.046 -0.171 -1.284
H -0.943 1.406 0.078
H 1.090 -0.247 1.252

8
transition state, 0.29 eV above the reactant
C 0.011 0.003 -0.555
O 0.207 1.385 -0.389
C 0.080 -0.494 0.841
Cl -1.019 -1.447 1.530
H -0.919 -0.274 -1.050
H 0.856 -0.418 -1.112
H -0.641 1.835 -0.328
H 0.888 -0.132 1.473

8
product, 0.16 eV relative to the reactant
C -0.169 0.099 -0.380
O 0.449 1.335 -0.403
C 0.013 -0.468 0.954
Cl -0.398 -1.982 1.328
H -1.268 0.127 -0.523
H 0.199 -0.624 -1.123
H 0.202 1.823 -1.193
H 0.435 0.147 1.747

Bond lengths, start to saddle to product (Å; atoms in order): O2-C3 1.56, 2.25, 2.30